Loss of hydrogen fluoride, calculated (gas phase, electronic energies; products apart; closed-shell steps only; from a machine-learned potential, ±0.7 kcal/mol)

(barrier, reaction energy; kcal/mol)
- C[C@@H](F)[C@@H](F)[C@@H](C)CN=N → C/C=C(\F)C(C)CN=N.F: 69.7, 11.9
- C[C@@H](F)[C@@H](F)[C@@H](C)CN=N → C=C[C@@H](F)[C@@H](C)CN=N.F: 67.1, 16.0
- C=NC(N)(F)NO → C=N/C(N)=N\O.F: 53.3, 5.4
- C[C@@H]1O[C@]1(F)NSN → CC1O/C1=N/SN.F: 57.8, 21.2
- O/C(F)=C1\CCCCO1 → F.O=C=C1CCCCO1: 56.1, 19.6
- C[C@@H]1C=N[C@]2(F)CC[C@@H]2C=N1 → C[C@@H]1C=NC2=CC[C@@H]2C=N1.F: 62.9, 18.7
- CCC(C)(COF)SN → CCC1(C)COS1=N.F: 18.5, -42.5
- C=C(F)C#COCC → C#CC#COCC.F: 73.6, 22.9
- COCC(=C=S)C(C)(F)NS → COCC(=C=S)/C(C)=N/S.F: 48.0, 6.4
- CC/C(F)=C(\C=N\P)OC → CC=C=C(/C=N/P)OC.F: 74.9, 24.5
- C=C[C@@](C)(N)[C@H](F)CCS → C=CC(C)(N)/C=C\CS.F: 62.3, 17.8
- C/N=C(C)\N=C(/F)S → C/N=C(/C)N=C=S.F: 37.1, -5.8
- CNC(F)(Cl)C#N → C/N=C(/Cl)C#N.F: 51.0, 7.1
- C[C@@H](F)[C@@H](F)[C@@H](C)CN=N → C/C(F)=C/C(C)CN=N.F: 70.8, 16.4
- C=N/C(CNN)=C(/C)F → C=C=C(CNN)N=C.F: 72.8, 27.4